Lowest calculated barriers found (electronic energies, gas phase; products apart; closed-shell steps only; from a machine-learned potential)

Reactions of CB(N)C1(CCl)CN1C

| product | barrier (kJ/mol) | reaction energy (kJ/mol) |
|---|---|---|
| C/N=C(\CCl)CB(C)N | 233 ± 9 | -73 ± 3 |
| CB(N)C1(Cl)CN(C)C1 | 256 ± 9 | -11 ± 3 |
| CNC/C(=C\Cl)B(C)N | 262 ± 3 | -56 ± 3 |


Reactions of [OH+]=C=C1[BH2-]C1(F)C#CBr

| product | barrier (kJ/mol) | reaction energy (kJ/mol) |
|---|---|---|
| [BH2-]=C(C#[O+])C(F)=C=CBr | 91 ± 3 | -251 ± 3 |
| F.[O+]#CC1=C(C#CBr)[BH2-]1 | 166 ± 3 | -48 ± 3 |


Reactions of CC(=O)C1=C(C)OC1C

| product | barrier (kJ/mol) | reaction energy (kJ/mol) |
|---|---|---|
| CC=C(C(C)=O)C(C)=O | 97 ± 2 | -70 ± 2 |
| CC1=[O+][C-](C)/C1=C(/C)O | 279 ± 2 | +233 ± 9 |
| C=COC(C)=C=C(C)O | 286 ± 2 | +115 ± 2 |


Reactions of CC#CN(CSC(C)N)NC

| product | barrier (kJ/mol) | reaction energy (kJ/mol) |
|---|---|---|
| C=N.CC=C=NCSC(C)N | 158 ± 3 | -64 ± 3 |
| CC1=[C-]N(CSC(C)N)[NH+]1C | 198 ± 3 | +155 ± 3 |


Reactions of C/N=N/[C@@H]1[C@@H](C)[C@]1(C)S

| product | barrier (kJ/mol) | reaction energy (kJ/mol) |
|---|---|---|
| CN/N=C/C(C)C(C)=S | 112 ± 3 | -48 ± 3 |
| CCC(/N=N/C)C(C)=S | 247 ± 3 | -42 ± 3 |


Reactions of C=C(SC)C1(S)CC[SiH2]1

| product | barrier (kJ/mol) | reaction energy (kJ/mol) |
|---|---|---|
| CS/C(C)=C1\CC[SiH2]S1 | 164 ± 3 | -168 ± 3 |
| C=C(SC)[C@@H]1CC[Si@@H]1S | 236 ± 3 | -122 ± 3 |
| C#CC1(S)CC[SiH2]1.CS | 334 ± 3 | +151 ± 3 |